Lowest calculated barriers found (gas phase, electronic energies; relative to separate molecules; products apart, ions in contact; closed-shell steps only; from a machine-learned potential)

C=C(F)[C@@H]1C[C@H](C#N)C1=O

| product | barrier (kJ/mol) | reaction energy (kJ/mol) |
|---|---|---|
| C=C(F)[C@]1(C=O)C[C@@H]1C#N | 283 ± 3 | 21 ± 3 |
| C=C(F)[C@@H]1C[C@@]1(C#N)C=O | 319 ± 9 | 19 ± 3 |

C=C(N)C(C)(C)C(=C)O

| product | barrier (kJ/mol) | reaction energy (kJ/mol) |
|---|---|---|
| C=C(N)C(C)(C)C(C)=O | 250 ± 3 | -51 ± 3 |
| CC1(C)[C@]2(N)CC[C@]12O | 255 ± 3 | 82 ± 3 |
| C=C(O)C(C)(C)C(C)=N | 265 ± 3 | -15 ± 3 |
| C#CC(C)(C)C(=C)N.O | 331 ± 3 | 125 ± 3 |
| C=C(O)C(C)C.C=C=N | 457 ± 3 | 121 ± 3 |

CC(=O)N1CC1(C)N

| product | barrier (kJ/mol) | reaction energy (kJ/mol) |
|---|---|---|
| C=C(N)C/N=C(/C)O | 79 ± 2 | -21 ± 2 |
| C/C(O)=N/C=C(\C)N | 91 ± 2 | -28 ± 2 |
| CC(=N)C/N=C(/C)O | 114 ± 2 | -45 ± 2 |
| CC1=NC(C)(N)CO1 | 189 ± 2 | -75 ± 2 |
| C=C(O)N1CC1(C)N | 295 ± 2 | 77 ± 2 |

OC=C1CC1.OC=C=C=S

| product | barrier (kJ/mol) | reaction energy (kJ/mol) |
|---|---|---|
| O/C=C/C(=S)C(O)C1=CC1 | 163 ± 3 | -86 ± 3 |
| OC=C=CSC(O)C1=CC1 | 172 ± 3 | 23 ± 3 |

C=CSN.O=C(Cl)N1C=C1

| product | barrier (kJ/mol) | reaction energy (kJ/mol) |
|---|---|---|
| C=CS[NH2+]C1[CH-]N1C(=O)Cl | 65 ± 3 | 26 ± 3 |
| C=CSNC(=O)[NH+]1C=C1.[Cl-] | 139 ± 3 | -26 ± 3 |
| C=CSNC(O)(Cl)N1C=C1 | 140 ± 3 | -24 ± 3 |

CB(N)N1NCCC1=O

| product | barrier (kJ/mol) | reaction energy (kJ/mol) |
|---|---|---|
| CB(N)OC1=NNCC1 | 135 ± 3 | 23 ± 3 |
| CB(N)N1NCC=C1O | 322 ± 3 | 114 ± 3 |
| CB(N)NNCC=C=O | 359 ± 3 | 146 ± 3 |
| CB(N)N1N2CCC21O | 430 ± 3 | 230 ± 3 |

C=C1CCCCC1=N

| product | barrier (kJ/mol) | reaction energy (kJ/mol) |
|---|---|---|
| C=C1CCCC=C1N | 285 ± 2 | -2 ± 2 |
| CC12CCCCC1=N2 | 298 ± 9 | 119 ± 2 |
| C=CCC(=N)C(=C)C | 301 ± 2 | 83 ± 2 |
| C=C1CC[C@@H]2C[C@]12N | 365 ± 9 | 61 ± 2 |
| C=CCCC(=C)C=N | 375 ± 9 | 91 ± 2 |
| C=C(C#N)CCCC | 426 ± 2 | 12 ± 2 |

C[C@@H]1C(=S)[C@H]1CO

| product | barrier (kJ/mol) | reaction energy (kJ/mol) |
|---|---|---|
| CC1S/C1=C\CO | 94 ± 2 | -42 ± 2 |
| C/C=C1\SC1CO | 115 ± 9 | -47 ± 2 |
| C[C@H]1[C@@H]2CO[C@]12S | 197 ± 2 | 28 ± 2 |
| C=O.CC1C=C1S | 217 ± 2 | 152 ± 2 |

C=NC1C=C1.O/C=C1\CN1

| product | barrier (kJ/mol) | reaction energy (kJ/mol) |
|---|---|---|
| C=N[C@@H]1C[C@H]1[C@H](O)C1=NC1 | 67 ± 3 | -236 ± 3 |

CC(C)(Cl)C(O)CCO

| product | barrier (kJ/mol) | reaction energy (kJ/mol) |
|---|---|---|
| C=C(C)C(O)CCO.Cl | 197 ± 3 | 101 ± 3 |
| CC(C)=C(O)CCO.Cl | 227 ± 3 | 78 ± 3 |
| CC(C)(Cl)C=O.CCO | 384 ± 3 | 73 ± 3 |
| C=O.CC(O)C(C)(C)Cl | 399 ± 3 | 80 ± 3 |
| CC(C)Cl.O=CCCO | 399 ± 3 | 66 ± 3 |
| CC(C)Cl.O/C=C/CO | 462 ± 3 | 107 ± 3 |

C#C[C@@H]1CN(C)[C@]1(C)C(=C)O

| product | barrier (kJ/mol) | reaction energy (kJ/mol) |
|---|---|---|
| C/C1=C(/O)CC=C=CCN1C | 126 ± 3 | 12 ± 3 |
| C/C1=C(\O)CC=C=CCN1C | 127 ± 3 | -25 ± 3 |
| C#CC(CN=C)/C(C)=C(/C)O | 205 ± 3 | -18 ± 3 |
| C=C1CC(=O)[C@]2(C)[C@H]1CN2C | 268 ± 3 | -160 ± 3 |
| C#CC=C.C=C(O)/C(C)=N/C | 307 ± 9 | 31 ± 3 |

BC1=C(C=S)CC1

| product | barrier (kJ/mol) | reaction energy (kJ/mol) |
|---|---|---|
| BC(=C)C(=C)C=S | 137 ± 2 | -12 ± 2 |
| [BH2-]=C1CC=C1C=[SH+] | 265 ± 9 | 185 ± 9 |